Isomers, calculated energies in kcal/mol (gas phase, no zero-point energy; best shapes found; machine-learned potential, ±0.6 kcal/mol)

isomer,energy
C[C@]12C[C@H](C1)C(=S)CO2,0
C=C(C)/C=C/C(=S)CO,0
CC1=CC(C(=S)CO)C1,11
CC1=C[C@H]2[C@@H]1S[C@@H]2CO,12

isomer,energy
B[C@@H]1C[C@H](C)C[C@H]1PO,0
BC1(CC(C)C)CP1O,0
BC(/C=P/O)CC(C)C,10
B/C(=C\PO)CC(C)C,10
BC(/C=P\O)CC(C)C,12

isomer,energy
C=C1CC=C1OCCF,0
C=C=C(C=C)OCCF,7
C#C/C(=C\C)OCCF,7

isomer,energy
O=CP(F)CF,0
O=C(F)PCF,4
C=[PH](F)C(=O)F,5
O/C(F)=P/CF,24

isomer,energy
COC(=O)/C=N/C(C)=O,0
C=C([O-])/[NH+]=C/C(=O)OC,27
COC(O)=C=NC(C)=O,43

isomer,energy
C=CC(C#N)(CN)C(C)=S,0
CC(=S)/C(=C/C=C=N)CN,16
CC(=S)C1(CN)C=CC1=N,18
CC(=S)[C@@]12CN[C@@H]1C=C2N,28
C[C@@]12SNC3=C[C@@H]1[C@]32CN,70